Computed reactant, transition state and product (gas phase, no zero-point energy; from a machine-learned potential, ±0.6 kcal/mol)

CC(N)SC(S)S → CC=N.SC(S)S

Reactant (Å):
C 1.209 0.820 1.472
C 0.985 -0.513 0.780
N 1.593 -0.516 -0.516
S -0.806 -1.049 0.880
C -1.631 -0.392 -0.580
S -1.363 1.360 -0.989
S -1.231 -1.384 -2.054
H 2.281 0.981 1.580
H 0.795 1.634 0.881
H 0.743 0.828 2.455
H 1.441 -1.305 1.376
H 1.177 0.190 -1.110
H 1.489 -1.407 -0.980
H -2.684 -0.538 -0.356
H -1.730 1.840 0.208
H -2.040 -0.726 -2.896

Transition state (Å), 32 kcal/mol above it:
C 1.682 1.359 0.883
C 1.454 -0.068 0.594
N 1.369 -0.537 -0.596
S -1.004 -1.730 1.086
C -1.916 -0.891 -0.200
S -1.714 0.944 -0.293
S -1.405 -1.557 -1.824
H 2.633 1.475 1.405
H 1.665 1.969 -0.016
H 0.891 1.689 1.555
H 1.358 -0.789 1.391
H 1.314 0.070 -1.401
H 1.002 -1.481 -0.700
H -2.980 -1.073 -0.098
H -2.037 1.158 0.989
H -2.085 -0.719 -2.629

Product (Å), at 12 kcal/mol:
C 1.818 1.669 -0.019
C 1.627 0.415 0.769
N 1.670 -0.778 0.329
S -1.241 -2.489 0.607
C -1.978 -1.118 -0.299
S -1.958 0.487 0.551
S -1.140 -0.927 -1.898
H 2.663 2.237 0.372
H 1.990 1.449 -1.071
H 0.931 2.297 0.072
H 1.414 0.538 1.829
H 1.852 -0.779 -0.675
H -0.006 -1.950 0.707
H -3.008 -1.415 -0.477
H -2.556 0.060 1.672
H -1.855 0.127 -2.318

Changing bonds at start, saddle and product (Å; atoms numbered as listed): C2–S4 1.87, 3.01, 4.08; N3–H13 1.01, 1.02, 2.08; S4–H13 2.98, 2.70, 1.35


C=[N+]([O-])[O-].CC(=O)CCN=C=O → CC(=O)CCC[N+](=O)[O-].N#C[O-] (substitution at carbon)

Reactant (Å):
C 0.572 0.238 -1.628
N -0.143 1.117 -2.532
C -0.804 2.113 -2.372
O -1.464 3.081 -2.432
C -0.381 -0.705 -0.918
C 0.350 -1.725 -0.072
C -0.390 -2.210 1.140
O 1.453 -2.138 -0.374
H 1.098 0.835 -0.886
H 1.291 -0.327 -2.214
H -0.968 -1.265 -1.656
H -1.077 -0.140 -0.298
H 0.205 -2.944 1.677
H -0.643 -1.345 1.761
H -1.340 -2.653 0.827
C 0.951 1.124 1.924
N -0.256 1.355 1.427
O -0.411 2.156 0.437
O -1.281 0.742 1.903
H 1.019 0.467 2.772
H 1.772 1.679 1.511

Transition state (Å), 31 kcal/mol above it:
C 0.489 0.535 -0.911
N 0.179 0.350 -2.842
C -0.190 1.256 -3.537
O -0.560 2.136 -4.262
C -0.528 -0.448 -0.421
C 0.070 -1.658 0.257
C -0.838 -2.353 1.236
O 1.198 -2.048 0.040
H 0.244 1.582 -0.946
H 1.499 0.206 -1.055
H -1.105 -0.821 -1.271
H -1.235 0.023 0.264
H -0.401 -3.296 1.553
H -0.966 -1.681 2.086
H -1.822 -2.515 0.797
C 1.178 1.080 1.134
N 0.011 1.561 1.676
O -0.381 2.708 1.368
O -0.702 0.793 2.376
H 1.549 0.191 1.618
H 1.862 1.856 0.834

Product (Å), at -23 kcal/mol:
C 0.841 1.045 -0.148
N -1.695 -1.078 -2.579
C -1.946 -0.577 -3.632
O -2.204 -0.064 -4.705
C -0.279 0.036 0.013
C 0.202 -1.364 0.301
C -0.865 -2.416 0.275
O 1.378 -1.623 0.490
H 0.451 1.975 -0.560
H 1.572 0.651 -0.855
H -0.868 -0.045 -0.910
H -0.981 0.325 0.802
H -0.440 -3.392 0.493
H -1.643 -2.172 0.999
H -1.322 -2.382 -0.720
C 1.599 1.354 1.134
N 0.700 2.052 2.100
O 0.421 3.220 1.865
O 0.275 1.417 3.056
H 1.939 0.450 1.625
H 2.416 2.046 0.952

Changing bonds at start, saddle and product (Å; atoms numbered as listed): C1–N2 1.45, 1.96, 4.10; C1–C16 3.68, 2.23, 1.52


C[C@@H]1C(S)=N[C@]1(C)F → C[C@@H]1C(=S)N[C@]1(C)F ([1,3] hydrogen shift)

Reactant (Å):
C 1.885 -0.266 0.505
C 0.398 0.013 0.563
C -0.527 -1.167 0.428
S -0.787 -2.511 1.494
N -1.088 -0.900 -0.704
C -0.318 0.368 -0.772
C -1.175 1.598 -0.827
F 0.532 0.362 -1.853
H 2.223 -0.703 1.444
H 2.119 -0.955 -0.303
H 2.439 0.656 0.339
H 0.148 0.683 1.386
H -1.707 -3.085 0.707
H -1.774 1.580 -1.734
H -0.551 2.490 -0.822
H -1.840 1.621 0.034

Transition state (Å), 36 kcal/mol above it:
C 1.954 -0.184 0.498
C 0.460 0.014 0.630
C -0.392 -1.240 0.692
S -0.934 -2.631 1.476
N -1.013 -1.059 -0.441
C -0.345 0.250 -0.691
C -1.264 1.431 -0.784
F 0.440 0.204 -1.813
H 2.365 -0.545 1.439
H 2.181 -0.906 -0.282
H 2.439 0.757 0.246
H 0.213 0.732 1.412
H -1.661 -2.198 -0.067
H -1.899 1.328 -1.662
H -0.681 2.346 -0.872
H -1.890 1.486 0.103

Product (Å), at -13 kcal/mol:
C 1.913 -0.265 0.547
C 0.420 -0.059 0.655
C -0.419 -1.336 0.747
S -0.586 -2.540 1.819
N -1.012 -1.067 -0.442
C -0.360 0.203 -0.663
C -1.254 1.406 -0.755
F 0.437 0.171 -1.789
H 2.292 -0.648 1.493
H 2.149 -0.981 -0.235
H 2.419 0.671 0.322
H 0.163 0.653 1.439
H -1.766 -1.538 -0.915
H -1.887 1.337 -1.639
H -0.649 2.308 -0.830
H -1.883 1.469 0.130

Changing bonds at start, saddle and product (Å; atoms numbered as listed): S4–H13 1.34, 1.76, 3.14; N5–H13 2.67, 1.36, 1.01